Calculated start, saddle point and product (gas phase, electronic energies; machine-learned potential, ±0.03 eV)

CC(=O)NCCCCON=O → CC(=O)NCCCC=O.N=O

Start (Å)
C 0.8 1.6 -2.6
C 0.2 0.2 -2.1
C -0.2 0.2 -0.7
C -0.8 -1.1 -0.2
O 2.0 1.9 -1.9
N 1.8 2.9 -1.0
O 2.8 3.1 -0.4
N -1.2 -1.1 1.2
C -0.2 -1.5 2.1
C -0.7 -1.4 3.5
O 0.9 -1.8 1.8
H 0.1 2.4 -2.4
H 1.0 1.5 -3.7
H 1.0 -0.5 -2.3
H -0.6 -0.0 -2.7
H 0.7 0.4 -0.0
H -0.9 1.1 -0.5
H -0.1 -1.9 -0.4
H -1.7 -1.2 -0.8
H -2.0 -0.7 1.5
H -0.1 -0.6 4.0
H -0.4 -2.3 4.0
H -1.7 -1.2 3.6

Saddle point (Å), 1.86 eV above the start
C 1.4 1.4 -2.3
C 0.4 0.2 -2.0
C 0.0 0.2 -0.6
C -0.8 -1.1 -0.3
O 2.4 1.5 -1.6
N 1.5 3.3 -1.2
O 2.0 4.2 -1.7
N -1.3 -1.2 1.1
C -0.4 -1.6 2.1
C -1.0 -1.5 3.5
O 0.7 -2.0 1.8
H 0.7 2.5 -1.9
H 1.5 1.7 -3.4
H 0.9 -0.7 -2.3
H -0.4 0.3 -2.7
H 0.9 0.2 0.1
H -0.6 1.1 -0.3
H -0.2 -2.0 -0.5
H -1.7 -1.1 -0.9
H -2.1 -0.8 1.4
H -0.5 -0.7 4.0
H -0.7 -2.5 4.0
H -2.1 -1.4 3.5

Product (Å), +0.36 eV from the start
C 1.4 1.1 -2.5
C 0.5 -0.1 -2.1
C 0.0 -0.1 -0.7
C -0.9 -1.2 -0.4
O 1.7 2.0 -1.7
N 1.0 4.7 -0.3
O 1.5 5.6 -0.9
N -1.3 -1.3 1.0
C -0.4 -1.9 1.9
C -0.9 -1.8 3.3
O 0.6 -2.3 1.6
H 1.5 3.8 -0.6
H 1.8 1.1 -3.5
H 1.1 -1.0 -2.4
H -0.3 -0.1 -2.8
H 0.9 -0.1 -0.0
H -0.5 0.9 -0.5
H -0.4 -2.2 -0.7
H -1.8 -1.1 -1.0
H -2.1 -0.9 1.3
H -0.3 -1.0 3.8
H -0.6 -2.7 3.8
H -1.9 -1.6 3.4

Changing bonds at start, saddle and product (Å; atoms numbered as listed): C1-H12 1.09, 1.36, 3.31; O5-N6 1.42, 2.05, 3.15; N6-H12 2.30, 1.40, 1.04


C=C/C=N/C.[F-] → C[N-]/C=C\CF (addition)

Start (Å)
C -0.1 -0.7 -0.1
N -1.0 0.1 -0.6
C -2.0 -0.6 -1.4
C 1.0 -0.2 0.7
C 1.3 1.1 0.9
H -0.2 -1.8 -0.2
H -1.9 -1.7 -1.4
H -3.0 -0.4 -0.9
H -2.1 -0.3 -2.4
H 1.7 -0.9 1.1
H 0.7 1.9 0.5
H 2.2 1.4 1.5
F 3.5 1.7 2.5

Saddle point (Å), 0.32 eV above the start
C -0.1 -0.7 0.1
N -1.0 0.1 -0.4
C -1.9 -0.6 -1.2
C 1.0 -0.2 1.0
C 1.4 1.1 1.2
H -0.1 -1.8 -0.1
H -1.8 -1.7 -1.3
H -2.9 -0.4 -0.9
H -1.9 -0.2 -2.3
H 1.6 -1.0 1.4
H 0.7 1.9 0.8
H 2.1 1.3 1.9
F 2.8 1.8 -0.1

Product (Å), +0.06 eV from the start
C 0.0 -0.6 0.0
N -0.8 0.1 -0.6
C -1.9 -0.5 -1.3
C 1.1 -0.3 0.8
C 1.5 1.1 1.1
H -0.1 -1.7 -0.0
H -1.8 -1.6 -1.2
H -2.9 -0.3 -0.9
H -1.9 -0.3 -2.3
H 1.7 -1.0 1.3
H 0.6 1.8 0.9
H 1.9 1.3 2.1
F 2.5 1.7 0.2

Changing bonds at start, saddle and product (Å; atoms numbered as listed): C5-F13 2.77, 2.09, 1.48